[1,3] hydrogen shift, calculated barrier (gas phase, electronic energies; closed-shell steps only; machine-learned potential)

barrier in kcal/mol
- CSN/C(O)=C/O → CS/N=C(\O)CO: 53.8 ± 0.5
- CC(=O)CC(C)OC(=O)CF → C=C(O)CC(C)OC(=O)CF: 69.1 ± 0.8
- CC(CCCl)OC(=O)CC#N → CC(CCCl)O/C(O)=C/C#N: 69.2 ± 0.8
- CCC(C)OC(=O)CCl → CCC(C)O/C(O)=C\Cl: 69.5 ± 0.6
- COCCC(=O)OC(C)C → COC/C=C(/O)OC(C)C: 73.7 ± 0.4
- CCCC(=O)OC(N)OC → CC/C=C(/O)OC(N)OC: 74.3 ± 0.7
- O=C(O)C[OH2+] → OC(O)=C[OH2+]: 74.5 ± 0.2
- CC(=O)OC(C)CS(C)(=O)=O → C=C(O)OC(C)CS(C)(=O)=O: 76.3 ± 0.8
- O=C1CC2N(S)N2C1 → OC1=CN2C(C1)N2S: 77.7 ± 0.6
- COC(=O)CC(C)OC(C)=O → CO/C(O)=C/C(C)OC(C)=O: 78.5 ± 0.4